Computed reactions and their energies (electronic energies, gas phase; relative to separate molecules; products apart, ions in contact; closed-shell steps only; from a machine-learned potential)

F/N=C1/C[C:1]1=[S:2].SC1=CC=[C:3]=N1>>F/N=C1/C[C@@:1]12[S:2][C@@:3]21C=CC(S)=N1
formed C1–C3, S2–C3
energy change -400 ± 9 kJ/mol

F/[N:1]=[C:2]1/CC1=S.SC1=CC=[C:3]=N1>>F[N:1]1[C@:2]2(CC2=S)[C@:3]12C=CC(S)=N2
formed N1–C3, C2–C3
energy change -313 ± 9 kJ/mol

C1=CC=C([SH:2])N=1.F/N=C1/CC1=[S:1]>>C1=CC=C([S-:2])N=1.F/N=C1/CC1=[SH+:1]
broken S2–H3; formed S1–H3
energy change -26 ± 9 kJ/mol

---

C=CC(O)(F)[SH:4].C[SiH:1]1[S:2][C:3]1=S>>C=CC(O)(F)[SH+:4][Si:1](C)([S-:2])[CH:3]=S
broken Si1–H5, S2–C3; formed Si1–S4, C3–H5
energy change -103 ± 3 kJ/mol

C[SiH:1]1SC1=[S:2].OC(F)(S)[CH:4]=[CH2:3]>>C[Si:1]1=C([S:2][C@H:4]([C@](O)(F)S)[CH3:3])S1
broken Si1–H5; formed S2–C4, H5–C3
energy change -17 ± 3 kJ/mol

C=CC(F)(S)[OH:3].C[SiH]1[S:1][C:2]1=S>>C=C[C@](F)(S)[O:3][S:1][Si@@H](C)[CH:2]=S
broken S1–C2, O3–H4; formed S1–O3, C2–H4
energy change 13 ± 3 kJ/mol

---

CC(=O)C[CH2:1][C:2]([O:3][BH-:5](C)C)=[OH+:4]>>CC(=O)C[CH3:1].C[BH:5]C.[C:2](=[O:3])=[O:4]
broken C1–C2, O3–B5, O4–H6; formed C1–H6
energy change 23 ± 3 kJ/mol

CC(=O)C[CH2:1][C:2]([O:3][BH-:5](C)C)=[OH+:4]>>CC(=O)C[CH:1]=[C:2]=[O:3].C[BH:5]C.[OH2:4]
broken C1–H6, C2–O4, O3–B5; formed O4–H6
energy change 201 ± 3 kJ/mol

C[BH-](C)OC(=[OH+])C[CH2:1][C:2](=O)[CH3:3]>>C[BH-](C)OC(=[OH+])C[CH3:1].O=[C:2]=[CH2:3]
broken C1–C2, C3–H4; formed C1–H4
energy change 104 ± 3 kJ/mol

---

Cl[C@@H]1[C@H](Br)O[CH2:3]1.N/[CH:2]=C(\F)C#[CH:1]>>N[C@@H:2](C(F)=C=[CH2:1])[C@H:3]1O[C@@H](Br)[C@H]1Cl
broken C3–H4; formed C1–H4, C2–C3
energy change -86 ± 4 kJ/mol

Cl[C@@H]1CO[C@@H:3]1Br.N/[CH:2]=C(\F)C#[CH:1]>>N[CH2:2]C(F)=C=[CH:1][C@:3]1(Br)OC[C@H]1Cl
broken C3–H4; formed C1–C3, C2–H4
energy change -89 ± 4 kJ/mol

Cl[C@@H]1[C@H](Br)O[CH2:3]1.N/[CH:2]=C(\F)C#[CH:1]>>N[CH2:2]C(F)=C=[CH:1][C@@H:3]1O[C@@H](Br)[C@H]1Cl
broken C3–H4; formed C1–C3, C2–H4
energy change -85 ± 4 kJ/mol